Computed barriers for different R in [R]C1=CCC1 with hydroxyborane (addition) (gas phase, electronic energies; relative to separate molecules; lowest routes found; ±3 kJ/mol)

R = isopropyl: BO.CC(C)C1=CCC1 → BOC1(C(C)C)CCC1

barrier, reaction energy (kJ/mol)
- acetamido  160  -75
- acetoxy  189  -90
- ethyl  190  -85
- isopropyl  194  -82
- aminomethyl  202  -87
- trimethylsilyl  203  -66
- dimethylphosphino  207  -69
- H  215  -84
- chloro  218  -82
- methoxycarbonyl  224  -70